Addition, calculated barrier and reaction energy (electronic energies, gas phase; relative to separate molecules; closed-shell steps only; machine-learned potential, ±0.9 kcal/mol)

(barrier, reaction energy; kcal/mol)
- CC(Cl)=C=NN.FC1=CC=CC1 → NN=C=C(Cl)CC1(F)C=CCC1: 52.6, -23.3
- CC1=CC=C(O)O1.COC1C2=CNN21 → C[C@H]1C=C[C@](O)(CO[C@@H]2C3=CNN32)O1: 57.3, -10.5
- CC1=NOCS1.NCOC=C=S → CC1(SC#COCN)NOCS1: 34.9, 6.9
- CC/C(N)=N/N.Cc1[pH]ncc1Cl → CCC(=N)N(N)[C@]1(Cl)C=NP[C@H]1C: 39.6, -1.7
- CN1C=C(O)O1.NC1=CC=NOC1=O → NC1C=CN(CN2C=C(O)O2)OC1=O: 77.6, 6.7
- BrC1N=NCO1.C=C(O)OCF → C[C@](O)(OCF)N1N=CO[C@H]1Br: 36.2, -35.3